Computed reactions, easiest found (electronic energies, gas phase; products apart; machine-learned potential)

Start: C=C(C)C(C=O)SN

| product | barrier (kcal/mol) | reaction energy (kcal/mol) | kind |
|---|---|---|---|
| C=C(C)C(=S)C=O.N | 46.3 ± 0.6 | 7.7 ± 0.6 | loss of ammonia |
| C=C(C)[C@H]1SN[C@@H]1O | 48.2 ± 0.6 | 9.2 ± 0.6 |  |
| C=C1C[C@H](O)[C@H]1SN | 61.4 ± 0.6 | 13.3 ± 0.6 |  |
| C=C1C[C@H](O)[C@@H]1SN | 61.7 ± 0.6 | 13.7 ± 0.6 |  |
| C=C(C)/C(=C/O)SN | 65.8 ± 0.6 | -0.9 ± 0.6 | [1,3] hydrogen shift |
| C=C1COCC1SN | 78.5 ± 2.1 | 4.4 ± 0.6 |  |